Computed reactions and their energies (electronic energies, gas phase; reactants and products apart; machine-learned potential)

reaction, reaction energy (kcal/mol)
[C-]#[N+]CC#C>>C#CCC#N  -23.8 ± 0.3
[C-]#[N+]CC#C>>C#CC1C=N1  16.9 ± 0.3
[C-]#[N+]CC#C>>C#CC1=NC1  15.2 ± 0.3
F[Si@H]1S[C@H]1Cl.N#CSC1=CC1>>F[Si@@]1(/N=[C-]/[S+]=C2CC2)S[C@H]1Cl  -11.9 ± 0.8
F[Si@H]1S[C@H]1Cl.N#CSC1=CC1>>F[Si@@]1(/N=C/SC2=CC2)S[C@H]1Cl  -34.4 ± 0.8
F[Si@H]1S[C@H]1Cl.N#CSC1=CC1>>N#CSC1([Si@]2(F)S[C@H]2Cl)CC1  -61.1 ± 0.8
CC(=O)N[C@H](Cl)C[C@@H]1CO1>>CC(=O)/N=C/CC1CO1.Cl  25.7 ± 0.7
CC(=O)N[C@H](Cl)C[C@@H]1CO1>>CC(=O)NC(Cl)CCC=O  -21.7 ± 0.7
CC(=O)N[C@H](Cl)C[C@@H]1CO1>>C=C(O)N[C@H](Cl)C[C@@H]1CO1  24.1 ± 0.7
CC(=O)N[C@H](Cl)C[C@@H]1CO1>>C.O=C=N[C@H](Cl)C[C@@H]1CO1  18.5 ± 0.7